Easiest reactions found, calculated (gas phase, no zero-point energy; products apart; closed-shell steps only)

CNN/C=C\C(N)O
1. CN/N=C/C=C/N.O; activation energy 27.2 ± 0.6 kcal/mol, reaction energy 1.0 ± 0.6 kcal/mol
2. CNN/C=C\C=O.N; activation energy 36.5 ± 0.6 kcal/mol, reaction energy -1.1 ± 0.6 kcal/mol
3. C=N.N=CCC(N)O; activation energy 41.4 ± 0.6 kcal/mol, reaction energy -5.8 ± 0.6 kcal/mol
4. CN/N=C/CC(N)O; activation energy 56.2 ± 0.6 kcal/mol, reaction energy -11.8 ± 0.6 kcal/mol
CO[C@]12C[C@H]1O[C@H]2O
1. CO[C@]1(C=O)C[C@H]1O; activation energy 44.1 ± 0.3 kcal/mol, reaction energy -20.5 ± 0.3 kcal/mol
O=NCC1=C2CC12
1. C=C1C=C1CN=O; activation energy 37.2 ± 0.5 kcal/mol, reaction energy -19.0 ± 0.5 kcal/mol
2. C=CC#CCN=O; activation energy 40.8 ± 0.5 kcal/mol, reaction energy -42.4 ± 0.6 kcal/mol
3. ON1C[C@]12C1=C[C@@H]12; activation energy 52.0 ± 0.7 kcal/mol, reaction energy 15.8 ± 0.6 kcal/mol
4. O=NCC1=CC=C1; activation energy 52.9 ± 0.5 kcal/mol, reaction energy -11.4 ± 0.5 kcal/mol
5. O/N=C/C1=C2CC12; activation energy 57.7 ± 0.5 kcal/mol, reaction energy -18.6 ± 0.5 kcal/mol
6. O=N/C=C1/[C@@H]2C[C@H]12; activation energy 58.9 ± 0.5 kcal/mol, reaction energy -30.5 ± 0.6 kcal/mol
C=NC(SS)N(O)O
1. C=NC(N=O)[SH]=S.O; activation energy 26.9 ± 0.6 kcal/mol, reaction energy 14.7 ± 0.6 kcal/mol
2. CN1C(N(O)O)S1=S; activation energy 29.4 ± 0.6 kcal/mol, reaction energy 20.6 ± 0.6 kcal/mol
3. ON(O)/C=N\CSS; activation energy 36.0 ± 0.6 kcal/mol, reaction energy 0.6 ± 0.6 kcal/mol
4. C/N=C/SS.O=NO; activation energy 42.1 ± 0.6 kcal/mol, reaction energy -5.1 ± 0.6 kcal/mol
5. C=NC(N=O)SS.O; activation energy 43.6 ± 0.6 kcal/mol, reaction energy -6.2 ± 0.6 kcal/mol
6. C=N[CH-][SH+]S.O=NO; activation energy 66.4 ± 0.6 kcal/mol, reaction energy 42.7 ± 0.6 kcal/mol
C/N=C(\P)C1(C)CCCO[SiH2]1
1. CN1P[C@H]1[C@@]1(C)CCCO[SiH2]1; activation energy 58.9 ± 2.2 kcal/mol, reaction energy 4.3 ± 0.8 kcal/mol
2. CC1CCCO[SiH2]1.CN=C=P; activation energy 74.9 ± 0.8 kcal/mol, reaction energy 21.2 ± 0.8 kcal/mol
C#CC(=C=O)C(N)CC=N
1. C=C=C=C=O.N=CCC=N; activation energy 48.7 ± 0.7 kcal/mol, reaction energy 26.6 ± 0.7 kcal/mol
2. N[C@H]1C[C@@H]2C=C=C1C(=O)N2; activation energy 50.6 ± 0.8 kcal/mol, reaction energy 4.7 ± 0.7 kcal/mol
3. C#C[C@]1(C=O)[C@@H](N)[C@@H]1C=N; activation energy 57.3 ± 2.1 kcal/mol, reaction energy 5.5 ± 0.7 kcal/mol
4. N=C1C=C=C(C=O)C(N)C1; activation energy 68.9 ± 0.7 kcal/mol, reaction energy -0.9 ± 0.7 kcal/mol
5. C=C=C1C(=O)C(=N)CC1N; activation energy 73.4 ± 0.8 kcal/mol, reaction energy -23.5 ± 0.7 kcal/mol
C=C(C(=N)F)C(C)/C=C(/C)S
1. CC(=S)[C@H]1C[C@H](C(=N)F)[C@H]1C; activation energy 55.7 ± 2.1 kcal/mol, reaction energy 2.6 ± 0.8 kcal/mol
2. C/C=C\C(C)=S.C=CC(=N)F; activation energy 59.5 ± 0.8 kcal/mol, reaction energy 23.2 ± 0.8 kcal/mol
3. C=C(C(=N)F)C(C)CC(C)=S; activation energy 61.3 ± 0.8 kcal/mol, reaction energy -0.5 ± 0.8 kcal/mol
4. C.C=C(/C=C\C(C)=S)C(=N)F; activation energy 69.6 ± 0.8 kcal/mol, reaction energy 20.7 ± 0.8 kcal/mol
C=CC1(C)CNN=C1C
1. C[C@H]1[C@@]2(C)CN=N[C@@]12C; activation energy 47.4 ± 0.6 kcal/mol, reaction energy 7.2 ± 0.7 kcal/mol
2. C=CC(C)(C=N)C(C)=N; activation energy 67.2 ± 2.1 kcal/mol, reaction energy -1.7 ± 0.6 kcal/mol
3. C=CC1(C)CNNC1=C; activation energy 76.5 ± 0.7 kcal/mol, reaction energy 17.2 ± 0.6 kcal/mol
4. CC1=NN2C[C@]1(C)[C@@H]2C; activation energy 98.9 ± 0.7 kcal/mol, reaction energy 28.0 ± 0.7 kcal/mol
5. C=C[C@]1(C)CN=N[C@H]1C; activation energy 109.2 ± 2.1 kcal/mol, reaction energy 4.7 ± 0.6 kcal/mol
COC(=C=N)NC(C)[SiH2]C
1. CO/C(C=N)=N\C(C)[SiH2]C; activation energy 32.2 ± 0.7 kcal/mol, reaction energy -26.9 ± 0.7 kcal/mol
2. CO[C@H](C#N)N[C@@H](C)[SiH2]C; activation energy 67.4 ± 0.7 kcal/mol, reaction energy -29.2 ± 0.7 kcal/mol
C=C(CN)SC(=O)/C=C\S
1. C=C(CN)S/C(O)=C/C=S; activation energy 7.3 ± 0.7 kcal/mol, reaction energy 5.2 ± 0.7 kcal/mol
2. NCC(=S)CC(S)C=C=O; activation energy 44.1 ± 0.7 kcal/mol, reaction energy 10.9 ± 0.7 kcal/mol
N=C1SCNOC1=C=O
1. O=C1NC2=C1ONCS2; activation energy 16.2 ± 0.6 kcal/mol, reaction energy 5.2 ± 0.6 kcal/mol
2. N=CSC(=N)C(=O)C=O; activation energy 28.2 ± 0.7 kcal/mol, reaction energy -37.1 ± 0.6 kcal/mol
3. C=NOC(=C=O)C(=N)S; activation energy 46.0 ± 0.6 kcal/mol, reaction energy 5.5 ± 0.6 kcal/mol
4. C=NOC(=C=O)C(N)=S; activation energy 50.5 ± 0.6 kcal/mol, reaction energy -10.2 ± 0.6 kcal/mol
BOC1(C)CSCCN1
1. BOC(C)(N)CSC=C; activation energy 73.3 ± 0.6 kcal/mol, reaction energy 16.1 ± 0.6 kcal/mol
2. BOC1=NCCSC1.C; activation energy 104.7 ± 0.6 kcal/mol, reaction energy 15.3 ± 0.6 kcal/mol